Computed reactant, transition state and product (gas phase, no zero-point energy; machine-learned potential, ±0.6 kcal/mol)

COC(C#CN)=C(C)C → C=C(C)C(=C=CN)OC ([1,5] hydrogen shift)

20
reactant, positions in Å
C 1.401 -0.330 2.130
O 1.488 -0.526 0.729
C 0.367 -0.148 0.017
C -0.906 -0.507 0.561
C -1.958 -0.821 1.067
N -3.180 -1.139 1.564
C 0.523 0.467 -1.170
C 1.876 0.816 -1.704
C -0.642 0.800 -2.045
H 2.363 -0.630 2.535
H 1.217 0.720 2.367
H 0.611 -0.939 2.568
H -3.381 -0.714 2.455
H -3.366 -2.129 1.581
H 2.658 0.644 -0.971
H 1.898 1.862 -2.015
H 2.098 0.220 -2.591
H -0.547 0.298 -3.010
H -1.586 0.506 -1.592
H -0.668 1.872 -2.248

20
transition state, 38.9 kcal/mol above the reactant
C 1.802 -1.013 2.047
O 1.761 -0.627 0.681
C 0.520 -0.379 0.185
C -0.647 -0.613 0.908
C -1.792 -0.082 0.575
N -3.089 -0.469 0.520
C 0.452 0.349 -1.006
C 1.668 1.077 -1.502
C -0.827 0.635 -1.553
H 2.843 -1.231 2.262
H 1.447 -0.210 2.692
H 1.182 -1.893 2.216
H -3.792 0.238 0.631
H -3.320 -1.366 0.912
H 2.372 1.272 -0.696
H 1.379 2.017 -1.971
H 2.189 0.483 -2.254
H -1.481 -0.190 -1.812
H -1.525 0.869 -0.344
H -0.875 1.457 -2.262

20
product, -1.7 kcal/mol relative to the reactant
C 1.427 -0.956 1.852
O 1.527 -0.491 0.520
C 0.365 0.024 0.005
C -0.769 0.080 0.671
C -1.954 0.244 1.214
N -3.043 -0.628 1.081
C 0.552 0.516 -1.381
C 1.944 0.910 -1.778
C -0.487 0.608 -2.218
H 2.410 -1.331 2.118
H 1.135 -0.148 2.523
H 0.687 -1.755 1.928
H -3.630 -0.671 1.898
H -2.784 -1.549 0.766
H 2.334 1.675 -1.108
H 1.950 1.295 -2.795
H 2.621 0.059 -1.717
H -1.479 0.302 -1.914
H -2.179 1.141 1.780
H -0.358 1.000 -3.216

Bond lengths, start to saddle to product (Å; atoms in order): C9-H19 1.09, 1.42, 4.37; C5-H19 3.00, 1.35, 1.08